Calculated reactions (gas phase, no zero-point energy; closed-shell steps only; machine-learned potential)

Reactions of CC1CNC=NC1=S

| product | barrier (kcal/mol) |
|---|---|
| CC1=C(S)N=CNC1 | 59.8 ± 0.6 |
| C=CC.N=CN=C=S | 61.5 ± 0.6 |
| CC1CN=CN=C1S | 63.2 ± 0.6 |
| C=N/C=N\C(S)=C/C | 63.4 ± 0.6 |
| C=CCNCN=C=S | 68.4 ± 0.6 |
| CC12CNCN=C1S2 | 76.9 ± 0.6 |
| C[C@H]1CN2C=N[C@@]12S | 84.3 ± 0.6 |

Reactions of C=CN(C)OC(C)(C)F

| product | barrier (kcal/mol) |
|---|---|
| C/N=C\COC(C)(C)F | 45.5 ± 2.1 |
| C=CN(C)OC(=C)C.F | 52.5 ± 0.6 |
| C=CN=C.CC(C)(O)F | 54.7 ± 0.6 |
| CC(=O)F.CC/C=N/C | 56.9 ± 2.1 |
| CN1CC1OC(C)(C)F | 60.2 ± 2.1 |
| C=C(C)F.C=CN(C)O | 77.5 ± 0.6 |